Computed reactions, easiest found (gas phase, electronic energies; reactants and products apart; closed-shell steps only)

From C=CCSCO.CS/C=C(\C)Cl

| product | barrier (eV) | reaction energy (eV) | kind |
|---|---|---|---|
| CS/C=C(/Cl)CCCCSCO | 3.84 ± 0.04 | -0.98 ± 0.04 | addition |

---

From CSCC1=C(O)OCC1

| product | barrier (eV) | reaction energy (eV) | kind |
|---|---|---|---|
| C=C1CCOC1=O.CS | 1.14 ± 0.03 | -0.03 ± 0.03 | loss of methanethiol |
| CSCC(=C=O)CCO | 2.25 ± 0.03 | 0.44 ± 0.03 |  |
| CSCC1(C(=O)O)CC1 | 2.29 ± 0.09 | -0.55 ± 0.03 | [1,3] shift of a group |

---

From CC1=NC(=O)C2(CN1)N=C2Cl

| product | barrier (eV) | reaction energy (eV) | kind |
|---|---|---|---|
| Cc1nc(=O)c(C(=N)Cl)c[nH]1 | 1.87 ± 0.09 | -1.72 ± 0.03 |  |
| CC1=NC(=O)C2(C(=N)Cl)CN12 | 2.53 ± 0.04 | -0.37 ± 0.03 |  |
| C=C1N=C1Cl.CC(=N)N=C=O | 3.07 ± 0.03 | 1.63 ± 0.03 | retro-[4+2] cycloaddition |
| CC1=NCC2(N=C2Cl)C(O)=N1 | 3.51 ± 0.03 | 0.22 ± 0.03 | [1,5] hydrogen shift |
| CC1=NCC2(N=C2Cl)C(=O)N1 | 3.82 ± 0.03 | -0.34 ± 0.03 |  |
| C.O=C1N=C=NCC12N=C2Cl | 4.17 ± 0.03 | 2.41 ± 0.03 | loss of methane |

---

From C/C=C(/C)NN.S=C1OSS1

| product | barrier (eV) | reaction energy (eV) | kind |
|---|---|---|---|
| C/C=C(/C)NNC1(S)OSS1 | 1.13 ± 0.03 | -0.23 ± 0.03 | addition |
| C/C(=N\N)[C@H](C)S[C@@H]1OSS1 | 1.15 ± 0.04 | -0.61 ± 0.03 | addition |
| C=C[C@](C)(NN)S[C@H]1OSS1 | 1.26 ± 0.03 | 0.03 ± 0.03 | addition |

---

From C=CSC(O)=C=S

| product | barrier (eV) | reaction energy (eV) | kind |
|---|---|---|---|
| O[C@]12S[C@H]1CC2=S | 1.11 ± 0.02 | -0.40 ± 0.02 |  |
| OC#CSCC=S | 1.29 ± 0.02 | 0.63 ± 0.02 | [3,3] sigmatropic shift |
| C/C=[S+]\C([O-])=C=S | 1.40 ± 0.02 | 0.72 ± 0.09 | [1,5] hydrogen shift |
| CC1SC(=O)C1=S | 1.51 ± 0.02 | -1.60 ± 0.02 |  |
| C=CS.O=C=C=S | 2.31 ± 0.09 | 1.27 ± 0.09 |  |
| C=C=S.OC#CS | 2.39 ± 0.02 | 1.69 ± 0.02 |  |

---

From CCC(C)COC=N

| product | barrier (eV) | reaction energy (eV) | kind |
|---|---|---|---|
| C=C(C)CC.NC=O | 2.22 ± 0.02 | 0.09 ± 0.02 |  |
| C#N.CCC(C)CO | 2.93 ± 0.02 | 0.64 ± 0.02 | loss of hydrogen cyanide |
| C=N.CCC(C)C=O | 3.75 ± 0.02 | 0.95 ± 0.02 |  |
| C[C@H](C=N)[C@H](C)CO | 4.44 ± 0.02 | 0.27 ± 0.02 |  |
| CCC(CO)CC=N | 4.47 ± 0.02 | 0.28 ± 0.02 |  |

---

From Nc1noc(=O)o1.O=C=C1C2=NC12

| product | barrier (eV) | reaction energy (eV) | kind |
|---|---|---|---|
| NC1=NO[C@](O)([C@]23N=C2C3=C=O)O1 | 1.10 ± 0.04 | 0.00 ± 0.04 | addition |
| [C-]#[N+]/C=C/C(=O)Nc1noc(=O)o1 | 1.54 ± 0.04 | -4.02 ± 0.04 |  |

---

From C=C1[C@H](C)C[C@]1(C)C(C)=N

| product | barrier (eV) | reaction energy (eV) | kind |
|---|---|---|---|
| C#CC(C)C/C(C)=C(\C)N | 2.63 ± 0.03 | 0.58 ± 0.03 |  |
| C[C@@H]1C[C@]2(C)C(=N)C[C@]12C | 2.92 ± 0.09 | 0.08 ± 0.03 |  |
| C=CCC(C)(C=C)C(C)=N | 3.64 ± 0.03 | 0.07 ± 0.03 |  |
| CC1=NC[C@H]2[C@H](C)C[C@]12C | 4.04 ± 0.03 | 0.63 ± 0.03 |  |

---

From COCC(N)(O)S

| product | barrier (eV) | reaction energy (eV) | kind |
|---|---|---|---|
| COCC(N)=O.S | 1.13 ± 0.02 | -0.23 ± 0.02 | loss of hydrogen sulfide |
| COCC([NH3+])(O)[S-] | 1.26 ± 0.02 | 0.59 ± 0.02 | [1,3] hydrogen shift |
| COCC(N)=S.O | 1.66 ± 0.02 | -0.10 ± 0.02 | loss of water |
| COCC(=O)S.N | 1.95 ± 0.02 | 0.16 ± 0.02 | loss of ammonia |
| COCC(=N)S.O | 2.37 ± 0.02 | 0.43 ± 0.02 | loss of water |

---

From CN/C=C(/N)C(C)=O

| product | barrier (eV) | reaction energy (eV) | kind |
|---|---|---|---|
| C/N=C/C(N)=C(/C)O | 0.33 ± 0.02 | 0.16 ± 0.02 | [1,5] hydrogen shift |
| CN[C@H]1C(=N)[C@]1(C)O | 2.29 ± 0.02 | 1.90 ± 0.02 |  |
| CN/[C-]=C(/[NH3+])C(C)=O | 2.56 ± 0.03 | 2.05 ± 0.02 | [1,3] hydrogen shift |
| CN/C=C1/NC1(C)O | 3.03 ± 0.09 | 1.67 ± 0.02 |  |
| C.C/N=C/C(N)=C=O | 3.05 ± 0.02 | 1.27 ± 0.02 | loss of methane |
| CNCC(=N)C(C)=O | 3.19 ± 0.03 | 0.20 ± 0.02 | [1,3] hydrogen shift |

---

From O=C1CC2(C=N1)CN2

| product | barrier (eV) | reaction energy (eV) | kind |
|---|---|---|---|
| C=[NH+]C1=CN=C([O-])C1 | 1.59 ± 0.03 | 0.33 ± 0.03 | ring opening |
| NCC1=CC(=O)N=C1 | 2.81 ± 0.02 | -0.33 ± 0.02 |  |
| O=C1C[C@]23CN2[C@@H]3N1 | 3.16 ± 0.02 | 0.44 ± 0.02 |  |
| OC1=CC2(C=N1)CN2 | 3.29 ± 0.02 | 0.49 ± 0.02 | [1,3] hydrogen shift |
| NCC1=C=NC(=O)C1 | 3.32 ± 0.09 | 2.18 ± 0.09 |  |
| C=C(O)/N=C\C1=NC1 | 3.39 ± 0.02 | 1.75 ± 0.02 |  |
| N=CC1(C=C=O)CN1 | 3.76 ± 0.03 | 0.96 ± 0.02 |  |

---

From CCO/C=C/Cl.C[C@H]1C(=S)[C@H]1C

| product | barrier (eV) | reaction energy (eV) | kind |
|---|---|---|---|
| CCO[C@H](CCl)SC1=C(C)[C@H]1C | 1.58 ± 0.04 | -0.56 ± 0.04 | addition |
| CCOC[C@H](Cl)SC1=C(C)[C@@H]1C | 1.79 ± 0.04 | -0.38 ± 0.04 | addition |